Easiest calculated reactions found for Fc1ccc(C2CO2)cc1, by partner (gas phase, no zero-point energy; relative to separate molecules; machine-learned potential, ±4 kJ/mol)

barrier and reaction energy in kJ/mol
methyl vinyl ether → CO[C@H]1C[C@@H]2C=C(F)[C@H]1C=C2[C@H]1CO1   158   18
ammonia → NCC(O)c1ccc(F)cc1   211   -120
furan → F[C@@]12C=C[C@@]([C@H]3CO3)(C=C1)[C@@H]1C=CO[C@@H]12   178   64
formaldehyde oxide → FC1=CC=C([C@H]2CO2)[C@@H]2COO[C@H]12   26   -136
isoprene → CC1=CC[C@H]2C(F)=CC=C([C@@H]3CO3)[C@H]2C1   156   -43
hydroxyborane → OBOCCc1ccc(F)cc1   121   -317
methanol → COCC(O)c1ccc(F)cc1   194   -123